Addition, calculated (electronic energies, gas phase; relative to separate molecules; closed-shell steps only; from a machine-learned potential)

(reaction energy, barrier; kJ/mol)
CP(C)CN=C=N.Cl → CP(C)C/N=C(/N)Cl: -86 ± 2, 46 ± 2
Cl.N=C=NCCCO → N/C(Cl)=N/CCCO: -82 ± 2, 50 ± 2
C#[N+][O-].O=C1C=C(Oc2ccccc2)C(=O)N1 → O=C1C=C(Oc2ccccc2)C(O/C=N\O)=N1: -12 ± 5, 75 ± 5
C=C/C=C/OC.CN=C=N → CO/C=C/C(C)N(C)C#N: -92 ± 3, 117 ± 3
O=C1C=C(S)C(=O)N1.O=CO → O=C1C=C(S)C(OC(O)O)=N1: 79 ± 3, 119 ± 3
COO.N=C=NCF → COO/C(N)=N\CF: -96 ± 2, 141 ± 2
NO.O=C1C=C(C2CO2)C(=O)N1 → O=C1NC(=O)[C@H](NO)[C@H]1[C@@H]1CO1: -81 ± 4, 173 ± 4
C=COC.N=C=NCB(O)O → COC(C)OB(O)CN=C=N: -59 ± 3, 178 ± 3
C=CC=C.O=C1C=C(F)C(=O)N1 → C=CCCOC1=NC(=O)C(F)=C1: 27 ± 4, 202 ± 4
C#CCN=C=N.P → C=C(P)CN=C=N: -163 ± 2, 204 ± 2